Calculated reactions, lowest barriers found (gas phase, electronic energies; products apart; closed-shell steps only)

# C/N=C/C(C)C#CN
1. C/[NH+]=C/C(C)C#C[NH-]; barrier 40.3 ± 0.6 kcal/mol, reaction energy 37.1 ± 0.6 kcal/mol  ([1,6] hydrogen shift)
2. CN/C=C(\C)C#CN; barrier 65.1 ± 0.6 kcal/mol, reaction energy -0.2 ± 0.6 kcal/mol  ([1,3] hydrogen shift)
3. C/N=C/C(C)C=C=N; barrier 74.7 ± 0.6 kcal/mol, reaction energy -11.9 ± 0.6 kcal/mol


# C#CC/C=C\S
1. C=C1CC1C=S; barrier 35.7 ± 0.5 kcal/mol, reaction energy 0.5 ± 0.4 kcal/mol
2. S=CC1C=CC1; barrier 86.8 ± 2.1 kcal/mol, reaction energy -5.9 ± 0.4 kcal/mol


# C[C@H]1[C@H](N(C)N)CN1C
1. C=N[C@@H](C)[C@@H](C)N(C)N; barrier 69.9 ± 2.1 kcal/mol, reaction energy -7.7 ± 0.6 kcal/mol
2. C/N=C1/CN(C)C1C.N; barrier 78.0 ± 0.6 kcal/mol, reaction energy -9.9 ± 0.6 kcal/mol  (loss of ammonia)
3. C=N[C@@H]1CN(C)[C@H]1C.N; barrier 81.0 ± 0.6 kcal/mol, reaction energy -8.6 ± 0.6 kcal/mol  (loss of ammonia)


# CCCS[C@]1(P)S[C@@H]2C[C@H]1O2
1. CCCSC(CC=O)C(P)=S; barrier 36.3 ± 0.8 kcal/mol, reaction energy -14.6 ± 0.8 kcal/mol
2. C=CSC(P)(C=O)SCCC; barrier 39.1 ± 0.8 kcal/mol, reaction energy -5.4 ± 0.8 kcal/mol
3. CCCSC(=P)[C@H]1C[C@@H](S)O1; barrier 44.8 ± 2.1 kcal/mol, reaction energy 1.6 ± 0.8 kcal/mol
4. CCCS[C@](P)(S)[C@H]1C=CO1; barrier 54.8 ± 0.8 kcal/mol, reaction energy 16.7 ± 0.8 kcal/mol
5. CCCSC1=CCC(OP)S1; barrier 65.3 ± 0.8 kcal/mol, reaction energy -27.1 ± 0.8 kcal/mol